Calculated reactions, lowest barriers found (electronic energies, gas phase; relative to separate molecules; ±4 kJ/mol)

**CC(C)=C=C=O.ClC1=CNCN1**
1. CC1(C)C(=C=O)[C@@H]2NCN[C@@]21Cl; energy change -160 kJ/mol; Ea = 70 kJ/mol
2. CC(C)=CC(=O)C1(Cl)C=NCN1; energy change -229 kJ/mol; Ea = 98 kJ/mol
3. CC(C)(C#CO)N1C=C(Cl)NC1; energy change -2 kJ/mol; Ea = 176 kJ/mol

---

**C#CC(F)C#CCC=O**
1. C=C1C(=C=CC=O)C1F; energy change +15 kJ/mol; Ea = 193 kJ/mol
2. C#CC(F)c1ccco1; energy change -148 kJ/mol; Ea = 228 kJ/mol
3. C#CC(F)C1=C=CCO1; energy change +143 kJ/mol; Ea = 254 kJ/mol
4. OC1C=C=C(F)C#CC1; energy change +103 kJ/mol; Ea = 312 kJ/mol

---

**CC1=C(F)CN1.CN1C(=S)C1Cl**
1. CC1=C(F)C[NH+]1C1([S-])C(Cl)N1C; energy change -44 kJ/mol; Ea = 17 kJ/mol
2. CN1[C@@H](Cl)[C@]1(S)[C@]1(C)NC=C1F; energy change -84 kJ/mol; Ea = 91 kJ/mol